[1,3] hydrogen shift, calculated reaction energy (gas phase, electronic energies; closed-shell steps only; machine-learned potential)

reaction energy in kcal/mol
CCO/C(C)=C(\N)S>>CCO/C(C)=C(\[NH3+])[S-]  +17.7 ± 0.6
O=NCCC(S)C=C=S>>O=NCCC([S-])CC#[S+]  +38.2 ± 2.1
O=C1CCC(N=S)C2=CCP12>>O=C1CC/C(=N\S)C2=CCP12  -18.6 ± 2.1
C/C=C(/S)CC1=CCCO1>>CCC(=S)CC1=CCCO1  -2.0 ± 0.7
NCC(S)/C(O)=C\Cl>>NCC(S)C(=O)CCl  -11.9 ± 0.6
CC(=O)C(C)[SiH3]>>C/C(O)=C(\C)[SiH3]  +10.2 ± 0.4
CC(Br)/C(=C\N)CP>>C[C@@H](Br)[C@@H](C=N)CP  +2.5 ± 0.6
CN(C)SCC(=O)N(C)C>>CN(C)S/C=C(/[O-])[NH+](C)C  +24.1 ± 0.7
C/C=N/N=C=C=NCC>>C=CNN=C=C=NCC  +3.4 ± 0.6
CC1(C)CCC(=O)OC1>>CC1(C)CC=C(O)OC1  +16.8 ± 0.4